Partners for ClCC1=CCC1: lowest calculated barriers found (gas phase, electronic energies; relative to separate molecules; from a machine-learned potential, ±0.7 kcal/mol)

- isoprene → CC1=CC[C@@]2(CCl)CC[C@H]2C1 (barrier 21.6 kcal/mol, reaction energy -46.8 kcal/mol)
- 2-methoxybutadiene → COC1=CC[C@@H]2CC[C@]2(CCl)C1 (barrier 22.9 kcal/mol, reaction energy -46.8 kcal/mol)
- phenol → O=C1C=CC=CC1C1(CCl)CCC1 (barrier 32.5 kcal/mol, reaction energy -9.2 kcal/mol)
- boron trifluoride → FB(F)[C@@]1(CCl)CC[C@H]1F (barrier 32.7 kcal/mol, reaction energy 12.9 kcal/mol)
- hydrogen chloride → ClCC1(Cl)CCC1 (barrier 33.3 kcal/mol, reaction energy -23.5 kcal/mol)
- methanethiol → CSC1(CCl)CCC1 (barrier 41.6 kcal/mol, reaction energy -27.9 kcal/mol)